Calculated reaction energies (gas phase, electronic energies; products apart; machine-learned potential, ±0.6 kcal/mol)

{"reactant": "C#CC(C)(CN)COC", "reactions_kcal_mol": [{"product": "C=C=C(C)COC.C=N", "reaction_energy": 21}, {"product": "C=C1COCC1(C)CN", "reaction_energy": -32}, {"product": "C#CC(C)COC.C=N", "reaction_energy": 23}, {"product": "C=C1CC1(CN)COC", "reaction_energy": 4}, {"product": "C#C.C=C(CN)COC", "reaction_energy": 29, "type": "loss of acetylene"}]}